Hydrogen shift, carried by another molecule, calculated (gas phase, no zero-point energy; relative to the pair in contact; products in contact; ±0.5 kcal/mol)

(barrier, reaction energy; kcal/mol)
C#CCC#C.[Br-] | C#CC=C=C.[Br-] | 42 | -4
C#CN.[Cl-] | C=C=N.[Cl-] | 35 | -6
C#CO.[BH4-] | C=C=O.[BH4-] | 13 | -20
C#CS.[Cl-] | C=C=S.[Cl-] | 6 | -9